Calculated relative energies of isomers, kcal/mol (gas phase, electronic energies; best shapes found)

| isomer | energy |
|---|---|
| N#CC1=NC(C=O)CC1=S | 0.0 |
| N#CC(=C=S)/N=C/C=C\O | 16.4 ± 0.7 |
| N#CC1=NCC=COC1=S | 18.4 ± 0.7 |
| N#C/C(C=S)=N\CC=C=O | 22.5 ± 0.7 |
| C=C(C=O)/N=C(/C#N)C=S | 24.0 ± 0.7 |
| N#CC(=C=S)N1CC1C=O | 41.7 ± 0.7 |

---

| isomer | energy |
|---|---|
| CCC1=[BH-][NH2+]C1C=N | 0.0 |
| BC1(C(N)C=N)CC1 | 7.4 ± 0.6 |
| BC1(/C(N)=C\N)CC1 | 8.2 ± 0.6 |
| BC1([C@@H]2N[C@H]2N)CC1 | 20.1 ± 0.6 |

---

| isomer | energy |
|---|---|
| C=CCC(N)(CF)C(=O)O | 0.0 |
| N[C@@]1(CF)C[C@H](O)CC1=O | 0.6 ± 0.7 |
| N[C@@H](CF)C[C@H]1CC(=O)O1 | 5.2 ± 0.7 |
| C=C(O)C(N)(CF)CC=O | 16.5 ± 0.7 |
| N[C@@]1(CF)C[C@H]2C[C@]1(O)O2 | 22.8 ± 0.7 |

---

| isomer | energy |
|---|---|
| C=C1C(=O)C(=O)N1C | 0.0 |
| C=[N+]1C(=O)C([O-])=C1C | 15.0 ± 0.6 |
| O=C=C(O)C1=NCC1 | 30.0 ± 0.6 |
| C=NC(=C)C(O)=C=O | 30.2 ± 0.6 |
| C=[NH+]C(=C)C([O-])=C=O | 62.2 ± 2.1 |
| C=C=NCOC#CO | 80.6 ± 0.6 |